Calculated reactions, lowest barriers found (electronic energies, gas phase; reactants and products apart; closed-shell steps only; ±0.03 eV)

Reactions of CB1COC(ON)N1C
1. CB1CO[C]N1C.[NH3+][O-]; barrier 2.66 eV   energy change 3.00 eV
2. CB(C)N(C)C(=O)ON; barrier 4.07 eV   energy change -0.79 eV

---

Reactions of C=C=C1CC1.C=NC(C)=C=O
1. C=C1CN=C(C)C(=O)C12CC2; barrier 0.72 eV   energy change -3.64 eV  ([4+2] cycloaddition)